Loss of acetic acid, calculated (gas phase, electronic energies; products apart, ions in contact; closed-shell steps only; machine-learned potential)

barrier, reaction energy in kcal/mol
- CC(=O)OC[NH3+] → C=[NH2+].CC(=O)O: 41.5 ± 0.4, 5.3 ± 0.4
- CC/C(=N/SC)OC(C)=O → CC(=O)O.CC=C=NSC: 49.7 ± 0.7, 29.3 ± 0.7
- CC(C)CC(C)(O)O → CC(=O)O.CC(C)C: 79.3 ± 0.3, -3.1 ± 0.3
- [NH3+]CCC(=O)O → C=[NH2+].CC(=O)O: 90.0 ± 0.4, 15.1 ± 0.4